Computed activation energies (gas phase, no zero-point energy; relative to separate molecules; closed-shell steps only)

reaction, barrier (kJ/mol)
CC(=O)N(N)C1(C)NO1 >> C=C(NO)N(N)C(C)=O  220 ± 3
CC(=O)N(N)C1(C)NO1 >> C/C(O)=N\N.C=C1NO1  262 ± 3
CC(=O)N(N)C1(C)NO1 >> C=C(O)N(N)C1(C)NO1  288 ± 3
C[C@@H]1[C@H](N)OC(=O)C[C@]1(C)Br >> C[C@H](C=N)[C@@](C)(Br)CC(=O)O  134 ± 3
C[C@@H]1[C@H](N)OC(=O)C[C@]1(C)Br >> Br.CC1=CC(=O)N[C@H](O)[C@H]1C  313 ± 3
C[C@@H]1[C@H](N)OC(=O)C[C@]1(C)Br >> C=C(O)O[C@@H](N)[C@@H](C)C(=C)Br  344 ± 3
ClC1=C=COC=C1 >> C#C/C(Cl)=C\C=O  41 ± 2
ClC1=C=COC=C1 >> Cl[C@@]12C3=CO[C@@H]1[C@H]32  274 ± 2
ClC1=C=COC=C1 >> Clc1c[c-][o+]cc1  276 ± 2
C=C1C/C1=C1\CC(=S)C1Cl >> S=C1C=C(C2=C(CCl)C2)C1  170 ± 3
C=C1C/C1=C1\CC(=S)C1Cl >> CC1=C(C2=C(Cl)C(=S)C2)C1  176 ± 3
C=C1C/C1=C1\CC(=S)C1Cl >> C=C1C[C@@]12[C@@H]1[C@H]2C(=S)[C@@H]1Cl  232 ± 3
CO[C@@H]1[C@H]2CO[C@]1(F)CN2 >> CO[C@@H]1[C@H]2[CH-]O[C@]1(F)C[NH2+]2  297 ± 3
CO[C@@H]1[C@H]2CO[C@]1(F)CN2 >> CO[C@H]1C(F)=CN[C@@H]1CO  327 ± 3
CO[C@@H]1[C@H]2CO[C@]1(F)CN2 >> COC1=CNCC1(F)OC  430 ± 3
CO[C@@H]1[C@H]2CO[C@]1(F)CN2 >> CO[C@@H]1C=NC[C@@]1(F)OC  449 ± 3
CO[C@@H]1[C@H]2CO[C@]1(F)CN2 >> COC1=C2CNC1CO2.F  470 ± 3
CO[C@@H]1[C@H]2CO[C@]1(F)CN2 >> C/N=C\CO/C(F)=C/OC  472 ± 3
CC([SiH2]O)C(N)(N)C(=O)F >> CC([SiH2]O)C(=N)N.F.[C-]#[O+]  163 ± 3
CC([SiH2]O)C(N)(N)C(=O)F >> C[C@@H]1[Si@@H](O)O[C@@H](F)C1(N)N  178 ± 3
CC([SiH2]O)C(N)(N)C(=O)F >> C[C@@H]1[Si@@H](O)N[C@]1(N)[C@@H](O)F  186 ± 3
CC([SiH2]O)C(N)(N)C(=O)F >> C[C@@H]1[SiH2]O[C@](O)(F)C1(N)N  205 ± 3
CC([SiH2]O)C(N)(N)C(=O)F >> CC([SiH2]O)C(=N)C(=O)F.N  227 ± 3
CC([SiH2]O)C(N)(N)C(=O)F >> C[C-]([SiH2]O)C(N)([NH3+])C(=O)F  277 ± 3
CC([SiH2]O)C(N)(N)C(=O)F >> C[C@@H]([SiH2]O)[C@@]1(N)N[C@@]1(O)F  313 ± 3
CCSC1=CN1.CN1CC=C1F >> CCS[C@@]1([C@@H]2CN(C)[C@H]2F)C=N1  61 ± 4
CCSC1=CN1.CN1CC=C1F >> CCS[C@@]1([C@@]2(F)CCN2C)C=N1  91 ± 4
CC1=C(O)[C@@H]2N[C@H]12 >> CC1=CC(N)C1=O  122 ± 2
CC1=C(O)[C@@H]2N[C@H]12 >> Cc1c[nH]cc1O  141 ± 9
CC1=C(O)[C@@H]2N[C@H]12 >> CC1=CC(=N)C1O  220 ± 2
CC1=C(O)[C@@H]2N[C@H]12 >> C[C@@H]1[C@H]2N=C[C@@]12O  253 ± 2
CC1=C(O)[C@@H]2N[C@H]12 >> CC(=C=O)C1CN1  276 ± 2
CC1=C(O)[C@@H]2N[C@H]12 >> C=C1CNC=C1O  313 ± 2
CN/C=C\COC(C)(C)C >> C=C/C=N/C.CC(C)(C)O  153 ± 3
B/C(CC)=C(\C)O >> CC[C@@H]1B[C@@]1(C)O  228 ± 2
B/C(CC)=C(\C)O >> BC(=C)C(C)=O.C  256 ± 2
B/C(CC)=C(\C)O >> BC(CC)C(C)=O  274 ± 2
B/C(CC)=C(\C)O >> BCC/C=C(/C)O  320 ± 2
B/C(CC)=C(\C)O >> BC(=C=C)CC.O  353 ± 2
B/C(CC)=C(\C)O >> BC(=C=O)CC.C  357 ± 2
CC1CNN(C)SC1=C=S >> C/N=N/CC(C)C(S)=C=S  126 ± 9
CC1CNN(C)SC1=C=S >> CC1CNN(C)C(=S)C1=S  129 ± 9
CC1CNN(C)SC1=C=S >> C/N=N/CC(C)C(=S)C=S  148 ± 3
CC1CNN(C)SC1=C=S >> C=NNCC(C)C(=S)C=S  177 ± 3
CC1CNN(C)SC1=C=S >> C[N+]#S1=C([C][S-])C(C)CN1  216 ± 9
CC1CNN(C)SC1=C=S >> C=CCNN(C)SC#CS  242 ± 3
CC1CNN(C)SC1=C=S >> C=NSC(=C=S)C(C)CN  317 ± 3
CCCN1CNC1 >> C=N.C=NCCC  197 ± 9